Easiest reactions found, calculated (gas phase, electronic energies; products apart; closed-shell steps only)

Start: CC(C)(CN)[C@@](C)(F)[C@H](N)S

| product | barrier (eV) | reaction energy (eV) | kind |
|---|---|---|---|
| CC(C)(CN)[C@@](C)(F)[C@H]([NH3+])[S-] | 1.36 ± 0.03 | 0.53 ± 0.03 | [1,3] hydrogen shift |


Start: C/N=C(\CP(C)N[SiH3])NO

| product | barrier (eV) | reaction energy (eV) | kind |
|---|---|---|---|
| CN/C(CP(C)N[SiH3])=N/O | 2.18 ± 0.03 | -0.24 ± 0.03 | [1,3] hydrogen shift |
| C=NC(=C)NO.CPN[SiH3] | 2.83 ± 0.03 | 1.73 ± 0.03 |  |
| C=PC/C(=N\C)NO.N[SiH3] | 2.98 ± 0.03 | 1.63 ± 0.03 |  |


Start: C=C=C(N)C1(C=O)CC1

| product | barrier (eV) | reaction energy (eV) | kind |
|---|---|---|---|
| C=C/C(N)=C(\C=C)C=O | 1.99 ± 0.09 | -1.26 ± 0.03 |  |
| C=C1C(=N)C2(CC2)C1O | 2.37 ± 0.03 | -0.03 ± 0.03 |  |
| C#C[C@@]1(N)[C@@H](O)C12CC2 | 2.39 ± 0.03 | 1.37 ± 0.03 |  |
| NC#CCOC=C1CC1 | 2.85 ± 0.03 | 1.64 ± 0.03 | [3,3] sigmatropic shift |
| C#C/C(N)=C(\C=O)CC | 2.99 ± 0.03 | -0.54 ± 0.03 |  |


Start: CS[C@@H]1C=C(O)[C@H](Cl)C1

| product | barrier (eV) | reaction energy (eV) | kind |
|---|---|---|---|
| C=S.O[C@@H]1C=CC[C@H]1Cl | 2.15 ± 0.03 | 1.40 ± 0.03 |  |
| CS.O=C1C=CCC1Cl | 2.88 ± 0.03 | 0.56 ± 0.03 | loss of methanethiol |
| CSC(C=C=O)CCCl | 3.97 ± 0.03 | 0.54 ± 0.03 |  |


Start: CC1=CN(O)C=C=C1CBr

| product | barrier (eV) | reaction energy (eV) | kind |
|---|---|---|---|
| C#C/C(CBr)=C(C)\C=N\O | 0.94 ± 0.03 | -0.39 ± 0.03 | ring opening |
| Cc1c[n+](O)[c-]cc1CBr | 2.52 ± 0.03 | -0.99 ± 0.03 | [1,2] hydrogen shift |


Start: F[C@@H]1O[C@]1(F)Cl

| product | barrier (eV) | reaction energy (eV) | kind |
|---|---|---|---|
| O=C(F)C(F)Cl | 1.96 ± 0.02 | -1.23 ± 0.02 |  |
| O=C(Cl)C(F)F | 2.13 ± 0.02 | -1.15 ± 0.02 |  |
| O=CC(F)(F)Cl | 2.20 ± 0.02 | -0.77 ± 0.02 |  |